Computed reactions, easiest found (gas phase, no zero-point energy; products apart; closed-shell steps only; machine-learned potential)

**C/C(=C\C(=O)O)CO**
→ C=C(C=C(O)O)CO: Ea = 39.8 ± 0.3 kcal/mol, energy change 24.8 ± 0.3 kcal/mol
→ CC(C=O)CC(=O)O: Ea = 60.4 ± 0.3 kcal/mol, energy change -10.0 ± 0.3 kcal/mol
→ C=C(C=C=O)CO.O: Ea = 62.1 ± 0.3 kcal/mol, energy change 36.0 ± 0.3 kcal/mol
→ C=C(C)CO.O=C=O: Ea = 68.1 ± 0.3 kcal/mol, energy change -3.0 ± 0.3 kcal/mol
→ CC(=C=C(O)O)CO: Ea = 77.6 ± 0.3 kcal/mol, energy change 42.8 ± 0.3 kcal/mol
→ CC(=C=C=O)CO.O: Ea = 83.4 ± 0.3 kcal/mol, energy change 48.4 ± 0.3 kcal/mol

**C/C(F)=C\[Si](C)(C)C**
→ CC#C[Si](C)(C)C.F: Ea = 64.0 ± 0.6 kcal/mol, energy change 17.6 ± 0.6 kcal/mol
→ C=C=C[Si](C)(C)C.F: Ea = 69.5 ± 0.6 kcal/mol, energy change 25.7 ± 0.6 kcal/mol
→ C.C=C(F)C=[Si](C)C: Ea = 77.5 ± 0.6 kcal/mol, energy change 47.0 ± 0.6 kcal/mol
→ C=C(F)C[Si](C)(C)C: Ea = 78.3 ± 0.6 kcal/mol, energy change 1.7 ± 0.6 kcal/mol
→ C=C(C)F.C=[Si](C)C: Ea = 86.4 ± 0.6 kcal/mol, energy change 54.8 ± 0.6 kcal/mol
→ C.C=[Si](C)/C=C(\C)F: Ea = 92.9 ± 0.6 kcal/mol, energy change 50.2 ± 0.6 kcal/mol

**C=C(C)C(=O)O**
→ CC1(C)OC1=O: Ea = 64.8 ± 0.2 kcal/mol, energy change 23.5 ± 0.2 kcal/mol
→ CC1=C(O)OC1: Ea = 65.5 ± 0.3 kcal/mol, energy change 43.3 ± 0.2 kcal/mol
→ C=CC.O=C=O: Ea = 72.5 ± 0.2 kcal/mol, energy change -2.0 ± 0.3 kcal/mol
→ C=C1CC1(O)O: Ea = 78.0 ± 0.3 kcal/mol, energy change 52.8 ± 0.2 kcal/mol

**CC(=O)CC=C(C)C**
→ CC(C)=C/C=C(\C)O: Ea = 64.0 ± 0.3 kcal/mol, energy change 6.3 ± 0.3 kcal/mol
→ CC1=CCC(C)(C)O1: Ea = 64.9 ± 0.3 kcal/mol, energy change -3.7 ± 0.3 kcal/mol
→ CC(C)=C/C=C(/C)O: Ea = 68.4 ± 0.3 kcal/mol, energy change 5.4 ± 0.3 kcal/mol
→ C=C(O)CC=C(C)C: Ea = 69.0 ± 0.3 kcal/mol, energy change 11.3 ± 0.3 kcal/mol
→ CC1C=CC(C)(C)O1: Ea = 74.5 ± 0.3 kcal/mol, energy change 2.2 ± 0.3 kcal/mol

**CS/C=C(/C)c1ccc(N)cc1**
→ CS/C=C(/C)C1=CCC(=N)C=C1: Ea = 81.0 ± 0.8 kcal/mol, energy change 27.3 ± 0.8 kcal/mol

**COC/C(C)=C/Br**
→ C=C(C)CBr.C=O: Ea = 51.1 ± 0.5 kcal/mol, energy change 8.1 ± 0.5 kcal/mol
→ CO/C=C(\C)CBr: Ea = 68.7 ± 0.5 kcal/mol, energy change -4.4 ± 0.5 kcal/mol
→ C[C@H](Br)[C@H](C)C=O: Ea = 83.2 ± 0.5 kcal/mol, energy change -22.7 ± 0.5 kcal/mol
→ C.C/C(C=O)=C\Br: Ea = 88.7 ± 2.1 kcal/mol, energy change -4.5 ± 0.5 kcal/mol
→ COC/C=C(\C)Br: Ea = 89.8 ± 0.6 kcal/mol, energy change 1.1 ± 0.5 kcal/mol

**C#CC/C(C)=C/C(=O)OC**
→ C#CCC(=C)/C=C(\O)OC: Ea = 41.3 ± 0.4 kcal/mol, energy change 26.0 ± 0.4 kcal/mol
→ COC1=CC2(C)CC2=CO1: Ea = 62.0 ± 0.4 kcal/mol, energy change 33.8 ± 0.5 kcal/mol
→ COC(=O)C1C=CC=C1C: Ea = 68.3 ± 0.4 kcal/mol, energy change -31.4 ± 0.4 kcal/mol
→ C=C=C.C=C=CC(=O)OC: Ea = 70.8 ± 0.4 kcal/mol, energy change 38.3 ± 0.4 kcal/mol
→ COC(=O)/C=C(\C)C1C=C1: Ea = 72.4 ± 0.4 kcal/mol, energy change 18.7 ± 0.4 kcal/mol

**C/C(N)=C\c1ccccc1**
→ CC(=N)Cc1ccccc1: Ea = 60.6 ± 0.7 kcal/mol, energy change -2.1 ± 0.7 kcal/mol
→ N[C@H]1C[C@H]1c1ccccc1: Ea = 78.0 ± 0.7 kcal/mol, energy change 15.1 ± 0.7 kcal/mol
→ C.N=C=Cc1ccccc1: Ea = 105.2 ± 2.1 kcal/mol, energy change 26.1 ± 0.7 kcal/mol